Computed barriers for different R in [R]C(N)(O)CSC (loss of water) (electronic energies, gas phase; products apart; closed-shell steps only; lowest routes found)

R = fluoro: CSCC(N)(O)F → CSCC(=N)F.O

| R | barrier (kcal/mol) | reaction energy (kcal/mol) |
|---|---|---|
| 2-hydroxyethyl | 54.7 ± 0.6 | 11.8 ± 0.6 |
| H | 59.4 ± 0.4 | 14.0 ± 0.4 |
| 4-fluorophenyl | 52.0 ± 0.9 | 12.3 ± 0.9 |
| cyano | 58.3 ± 0.6 | 11.1 ± 0.6 |
| fluoro | 63.5 ± 0.5 | 18.2 ± 0.5 |